Computed activation energies (gas phase, electronic energies; relative to separate molecules; closed-shell steps only)

C[C:2](OC(F)(F)F)=[CH2:1].[N+](=[NH:3])=[N-:4]>>C[C:2]1(OC(F)(F)F)[CH2:1][N:4]=N[NH:3]1
formed C1–N4, C2–N3
activation energy 23.4 ± 0.8 kcal/mol

C[C:2](OC(F)(F)F)=[CH2:1].[N+](=[NH:3])=[N-:4]>>C[C:2]1(OC(F)(F)F)[CH2:1][NH:3]N=[N:4]1
formed C1–N3, C2–N4
activation energy 24.5 ± 0.8 kcal/mol

C[C:2](OC(F)(F)F)=[CH2:1].[N+](=[NH:3])=[N-:4]>>C[C:2](OC(F)(F)F)([CH3:1])[N:4]=[N+]=[N-:3]
broken N3–H5; formed C1–H5, C2–N4
activation energy 26.2 ± 0.8 kcal/mol

C[C:2](OC(F)(F)F)=[CH2:1].[N+](=[NH:3])=[N-:4]>>C[CH:2](OC(F)(F)F)[CH2:1][N:4]=[N+]=[N-:3]
broken N3–H5; formed C1–N4, C2–H5
activation energy 35.1 ± 0.8 kcal/mol

C[C:2](OC(F)(F)F)=[CH2:1].N=[N+]=[N-:3]>>C[C:2]1(OC(F)(F)F)[CH2:1][N:3]1N=N
formed C1–N3, C2–N3
activation energy 47.7 ± 0.8 kcal/mol

C=C/[CH:1]=[CH:2]/C1CCC1.[OH2:3]>>C=C[CH2:1][CH:2](C1CCC1)[OH:3]
broken O3–H4; formed C1–H4, C2–O3
activation energy 57.4 ± 0.4 kcal/mol

C(/C=[CH:2]/C1CCC1)=[CH2:1].[OH2:3]>>C(=C/[CH2:2]C1CCC1)/[CH2:1][OH:3]
broken O3–H4; formed C1–O3, C2–H4
activation energy 59.5 ± 0.4 kcal/mol

C(=C\[CH:2]=[CH2:1])/C1CCC1.[OH2:3]>>C(=C\[CH2:2][CH2:1][OH:3])/C1CCC1
broken O3–H4; formed C1–O3, C2–H4
activation energy 60.7 ± 0.4 kcal/mol

C=C/[CH:1]=[CH:2]/C1CCC1.[OH2:3]>>C=C[CH:1]([CH2:2]C1CCC1)[OH:3]
broken O3–H4; formed C1–O3, C2–H4
activation energy 61.1 ± 0.4 kcal/mol